Lowest calculated barriers found (gas phase, no zero-point energy; products apart; closed-shell steps only; from a machine-learned potential)

# CC=C=C1OCOC=C1F
1. C=O.CC=C=C=C(F)C=O; activation energy 220 ± 3 kJ/mol, ΔE = 105 ± 3 kJ/mol
2. C=CC#C/C(F)=C\OCO; activation energy 303 ± 3 kJ/mol, ΔE = 48 ± 3 kJ/mol

# C=C(CO)C(C)(ON)C(C)=N
1. CC(=N)/C(C)=C(\C)CO.N=O; activation energy 190 ± 3 kJ/mol, ΔE = 105 ± 3 kJ/mol
2. C=C1NC[C@H](CO)[C@]1(C)ON; activation energy 310 ± 9 kJ/mol, ΔE = -36 ± 3 kJ/mol
3. C=C(COC(C)=N)[C-](C)[OH+]N; activation energy 324 ± 3 kJ/mol, ΔE = 297 ± 3 kJ/mol
4. C=C(CO)C(C)ON.CC#N; activation energy 404 ± 4 kJ/mol, ΔE = 18 ± 3 kJ/mol